Computed reactions, easiest found (gas phase, no zero-point energy; relative to separate molecules; machine-learned potential, ±0.8 kcal/mol)

# CC1(N)C=C1O.CC1CSC=N1

| product | barrier (kcal/mol) | reaction energy (kcal/mol) |
|---|---|---|
| C[C@H]1CSCN1[C@@H]1C(=O)[C@@]1(C)N | 51 | -23 |